[1,3] shift of a group: 5 computed examples (gas phase, no zero-point energy; machine-learned potential)

(barrier; kJ/mol)
BC(O)(/C=C/Br)CC>>BC(Br)/C=C(\O)CC  13 ± 2
C=C(OF)OC(C)(O)CC>>CCC(C)(O)OC(=O)CF  31 ± 9
COC1=C=C(Cl)N=NC1>>CC1=C(Cl)N=NCC1=O  180 ± 3
BC(F)C(=O)CC>>CC[BH2-]C(F)C#[O+]  193 ± 2
C#CC(O)(Cl)CCl>>OC(=C=CCl)CCl  194 ± 2